[1,4] hydrogen shift: 10 computed examples (gas phase, electronic energies; closed-shell steps only)

(barrier; kcal/mol)
- CBC(=C=CN)NN → C/[BH-]=C(\C=C\N)[NH+]=N: 28 ± 1
- ON1CC[SiH2]/C1=C\F → [O-][N+]1=C(CF)[SiH2]CC1: 29 ± 1
- CO/C(C)=C(\N=C\O)NO → COC(C)C(/N=C/O)=[NH+]\[O-]: 34 ± 1
- ON(CS)C1=CC1 → [O-][N+](CS)=C1CC1: 38 ± 1
- C=C1CCCC1C#CNS → C=C1CCCC1C=C=[NH+][S-]: 42 ± 1
- CPC(C)(C)C#CNO → CPC(C)(C)C=C=[NH+][O-]: 55 ± 1
- CC(N)=C1C=CC(=[NH2+])C=C1 → CC(=N)C1=C[CH+]C(N)=CC1: 59 ± 1
- O=CC1OCCNC=C1O → O=C1C=[NH+]CCOC1C[O-]: 62 ± 2
- CCOC(=O)/C=C/Br → C/C=[O+]/[C-](O)/C=C/Br: 70 ± 1
- CC1CCC=CN1CBr → CC1CCCC=[N+]1[CH-]Br: 84 ± 1